Calculated reactions (gas phase, no zero-point energy; products apart; closed-shell steps only; machine-learned potential)

reactant: C[C:1](C[NH:3]C=[O:4])=[S:2]
product: C[C:1]1([SH:2])C[N:3]=C[O:4]1
bonds: broken N3–H5; formed C1–O4, S2–H5
reaction energy: +5.5 ± 0.5 kcal/mol
barrier: 46.5 ± 0.6 kcal/mol

reactant: CC(=S)C[NH:1]C=[O:2]
product: CC(=S)C/[N:1]=C/[OH:2]
bonds: broken N1–H3; formed O2–H3
reaction energy: +13.8 ± 0.5 kcal/mol
barrier: 49.9 ± 0.5 kcal/mol

reactant: CC(=[S:1])[CH2:2]NC=O
product: C/C([SH:1])=[CH:2]\NC=O
bonds: broken C2–H3; formed S1–H3
reaction energy: +3.7 ± 0.5 kcal/mol
barrier: 56.6 ± 0.5 kcal/mol

reactant: CC(=[S:1])[CH2:2][NH:3]C=[O:4]
product: CC([S:1][O:4]C=[NH:3])=[CH2:2]
bonds: broken C2–N3; formed S1–O4
reaction energy: +31.0 ± 0.5 kcal/mol
barrier: 60.3 ± 0.5 kcal/mol

reactant: O=CNCC([CH3:1])=[S:2]
product: O=CNCC(=[CH2:1])[SH:2]
bonds: broken C1–H3; formed S2–H3
reaction energy: +4.7 ± 0.5 kcal/mol
barrier: 62.6 ± 0.5 kcal/mol

reactant: C[C:1](C[NH:3]C=[O:4])=[S:2]
product: C[CH:1]1C[N:3]=C[O:4][S:2]1
bonds: broken N3–H5; formed C1–H5, S2–O4
reaction energy: +19.9 ± 0.5 kcal/mol
barrier: 81.6 ± 2.1 kcal/mol

reactant: NC[C@H](F)C1=N[CH2:1]C(=O)[C@H:2]1[F:3]
product: NCC(F)C1=[CH:2]C(=O)[CH:1]=N1.[FH:3]
bonds: broken C1–H4, C2–F3; formed F3–H4
reaction energy: +9.3 ± 0.8 kcal/mol
barrier: 69.3 ± 0.8 kcal/mol

reactant: Cl[C@@H:4]1[C@H:1]2[C@H:2](C3CC3)[C@H:3]21
product: Cl/[CH:4]=[CH:1]/[CH:3]=[CH:2]/C1CC1
bonds: broken C1–C2, C3–C4
reaction energy: -28.1 ± 0.6 kcal/mol
barrier: 48.5 ± 0.6 kcal/mol